Easiest reactions found, calculated (electronic energies, gas phase; reactants and products apart; closed-shell steps only; machine-learned potential)

CSC(C)=O.S=C(Br)C1CS1

| product | reaction energy (kJ/mol) | barrier (kJ/mol) | kind |
|---|---|---|---|
| CSC(C)OS/C(Br)=C1\CS1 | 104 ± 3 | 239 ± 3 | addition |

CCNNC(C)CC

| product | reaction energy (kJ/mol) | barrier (kJ/mol) | kind |
|---|---|---|---|
| CC=N.CCC(C)N | -38 ± 2 | 281 ± 9 |  |
| C/C=C/C.CCNN | 79 ± 2 | 328 ± 2 |  |
| C/C=N\NCC.CC | 43 ± 2 | 420 ± 2 | loss of ethane |

C=C(N)[SiH2]Br

| product | reaction energy (kJ/mol) | barrier (kJ/mol) | kind |
|---|---|---|---|
| CC(=N)[SiH2]Br | 1 ± 1 | 275 ± 1 | [1,3] hydrogen shift |
| C/C(N)=[SiH]\Br | 90 ± 1 | 280 ± 2 | [1,3] hydrogen shift |
| [CH-]=C([NH3+])[SiH2]Br | 261 ± 1 | 293 ± 2 | [1,3] hydrogen shift |
| Br.NC1=C[SiH2]1 | 269 ± 1 | 316 ± 2 | loss of hydrogen bromide |
| NC(=[SiH2])CBr | 224 ± 2 | 329 ± 2 | [1,3] shift of a group |
| C=CN[SiH2]Br | -60 ± 1 | 334 ± 2 |  |
| C=C1N[SiH]1Br.[H][H] | 178 ± 1 | 346 ± 1 | loss of hydrogen |